Retro-[2+2] cycloaddition: 12 computed examples (gas phase, no zero-point energy; products apart; closed-shell steps only)

barrier, reaction energy in eV
CC(=O)COC1CCS1 | C=COCC(C)=O.C=S | 2.84 ± 0.03 | 1.27 ± 0.03
CCC1(Cl)CCN1C | C=C(Cl)CC.C=NC | 2.85 ± 0.09 | 0.92 ± 0.02
C=C=C(C)C1(C)CCN1 | C=C=C(C)C(=C)C.C=N | 2.73 ± 0.09 | 0.56 ± 0.03
CC12NCC1=CCCO2 | C=N.CC1=C=CCCO1 | 2.69 ± 0.03 | 2.09 ± 0.03
CCN1C=NC1 | C#N.C=NCC | 2.09 ± 0.09 | -0.12 ± 0.02
O=C1ON2COC12 | C=O.O=C1C=NO1 | 2.51 ± 0.09 | 0.32 ± 0.02
CC[C@@]1(Br)SP[C@@H]1C | C/C=C(\Br)CC.P=S | 1.99 ± 0.09 | 1.19 ± 0.02
CPC#C/N=C(\Br)C1CCO1 | C=C.C[PH]#CC#[N+]/C(Br)=C/[O-] | 2.87 ± 0.03 | 0.34 ± 0.03
C[C@@]1([C@]2(N)CO2)CCN1 | C=C(C)C1(N)CO1.C=N | 2.71 ± 0.09 | 0.68 ± 0.03
C[C@@H]1O[C@@H](Br)C1=C=S | CC=O.S=C=C=CBr | 2.08 ± 0.03 | 0.68 ± 0.02
C=C(C)C1(CCl)OC=C1Cl | C#CCl.C=C(C)C(=O)CCl | 2.85 ± 0.03 | 0.82 ± 0.03
C[C@@H](N)O[C@@]1(F)CCO1 | C=C.CC(N)OC(=O)F | 2.45 ± 0.03 | -0.19 ± 0.03